Isomers, calculated energies in kcal/mol (electronic energies, gas phase; best shapes found; ±0.6 kcal/mol)

CC1=NNC(C)SN1N  0.0
C/C=[NH+]/N=C(/C)N(N)[S-]  12.6
C=C1NNC(C)SN1N  15.8

---

CC(C)CC1CC=CN1  0.0
CC(C)/C=C/CCC=N  9.4
CC(C)C[C@H]1C[C@H]1C=N  14.3
CC(C)CC1=[NH+][CH-]CC1  30.6

---

CC(=N)[Si@H](Br)[C@@H](C)CN  0.0
C[C@H]1CNN[C@H](C)[Si@@H]1Br  14.3
C=NN[C@H](C)[Si@H](Br)CC  22.5

---

C=C/C(C(=C)C)=C(\N)C=S  0.0
C=C(C)/C(=C/C)C(=N)C=S  6.0
C=CC(C(N)=C=S)=C(C)C  14.2

---

C1=C[SiH2]SCCC1  0.0
[SiH3]C1=CCCCS1  16.8
C=CCCC([SiH3])=S  41.0
C=CSC([SiH3])C=C  43.7

---

C=C(NCN)C(=O)NN  0.0
C=C1NCNC1(O)NN  13.0
C=C(NCN)/C(O)=N\N  15.6
C[C@]12NCN[C@@]1(O)NN2  18.9
C=NC(O)(NN)C(=C)N  21.6
CC1=[NH+]CNC1([O-])NN  33.8

---

C/N=C/[SiH]1CCC(=O)C1  0.0
C=C1C[SiH](/C=N/C)CO1  25.9
C#CC[SiH](/C=N/C)CO  45.5
C=C1C/[Si](=C/NC)CO1  49.4
C=N/C=[SiH]\COC(=C)C  62.8

---

CN1[C@H](N)S[Si@@H](F)[C@@H]1O  0.0
CN(C(N)=S)C(O)[SiH2]F  10.0
CN(C(=N)S)C(O)[SiH2]F  32.4
C[NH+](C(=N)[S-])C(O)[SiH2]F  37.4
CN1[C@H]([SiH2]F)O[C@@]1([NH3+])[S-]  59.7

---

CC(Cl)N=C=N  0.0
CC1(Cl)NC1=N  25.1
CC(Cl)C1=NN1  49.8
CC1N=C1NCl  53.1

---

C=NC(C)C(N)N  0.0
C[C@H]1[C@@H](N)NN1C  28.9
C[C-]1C(N)[NH2+]N1C  91.3